Lowest calculated barriers found (electronic energies, gas phase; products apart; ±0.02 eV)

Start: CC1(C)BNC1(C)F
1. BNC(C)(F)C(=C)C; barrier 1.95 eV, ΔE = +0.18 eV
2. C=C1NBC1(C)C.F; barrier 2.37 eV, ΔE = +0.85 eV  (loss of hydrogen fluoride)
3. B=NC(C)(F)C(C)C; barrier 4.00 eV, ΔE = +0.14 eV

Start: C[C@H]1CN=C[Si@H](C)P1Cl
1. C/C=C\N=C/[SiH](C)PCl; barrier 2.01 eV, ΔE = +0.78 eV
2. C[C@H]1CN=C[Si@](C)(Cl)P1; barrier 2.19 eV, ΔE = -0.96 eV
3. CC1=P[SiH](C)C=NC1.Cl; barrier 2.62 eV, ΔE = +1.38 eV  (loss of hydrogen chloride)
4. C=CP(Cl)[SiH](C)CN=C; barrier 2.63 eV, ΔE = +0.77 eV
5. C.CC1C=NC=[SiH]P1Cl; barrier 3.32 eV, ΔE = +1.79 eV  (loss of methane)
6. C[Si@H]1[C@@H]2C[C@@H](CN2)P1Cl; barrier 4.11 eV, ΔE = -0.40 eV

Start: C=CC(Cl)N=C=O
1. C=C/C=N/C(=O)Cl; barrier 1.46 eV, ΔE = +0.26 eV  ([1,3] shift of a group)
2. C=C/C=N\C(=O)Cl; barrier 1.66 eV, ΔE = +0.22 eV  ([1,3] shift of a group)
3. O=C=N/C=C/CCl; barrier 1.91 eV, ΔE = -0.15 eV  ([1,3] shift of a group)
4. N#COC/C=C/Cl; barrier 1.97 eV, ΔE = +1.11 eV  ([3,3] sigmatropic shift)
5. O=C1C[C@H]2[C@H](Cl)N12; barrier 2.30 eV, ΔE = +1.32 eV
6. O=C1CC(Cl)C=N1; barrier 2.34 eV, ΔE = -0.33 eV
7. C=C=CN=C=O.Cl; barrier 2.53 eV, ΔE = +1.26 eV  (loss of hydrogen chloride)
8. O=C1CCC(Cl)=N1; barrier 3.01 eV, ΔE = -0.59 eV